Calculated reactions (electronic energies, gas phase; closed-shell steps only)

Start: CC(=O)Nc1ccc(N)cc1

| product | barrier (kJ/mol) |
|---|---|
| CC(=O)NC1=CCC(=N)C=C1 | 342 ± 3 |
| CC(=O)/N=C1\C=CC(N)=CC1 | 349 ± 3 |
| C.Nc1ccc(N=C=O)cc1 | 350 ± 3 |

* * *

Start: N[C@]12C[C@@]1(C(=O)P)[C@@H]2O

| product | barrier (kJ/mol) |
|---|---|
| NC1(C=O)C/C1=C(/O)P | 76 ± 3 |
| NC1CC(C(=O)P)=C1O | 160 ± 3 |
| C=C(N)/C(=C\O)C(=O)P | 170 ± 3 |

* * *

Start: CC(C)SCC(C)(C)O

| product | barrier (kJ/mol) |
|---|---|
| C=C(C)CSC(C)C.O | 306 ± 3 |
| CC(C)=O.CSC(C)C | 362 ± 3 |
| C.CC(=O)CSC(C)C | 367 ± 3 |
| C.C/C(O)=C\SC(C)C | 461 ± 3 |

* * *

Start: C#CC#COC#COCS

| product | barrier (kJ/mol) |
|---|---|
| C#CC#COC=C=O.C=S | 101 ± 3 |

* * *

Start: C#CC(/C(C)=C/C)=C(\C)C=C

| product | barrier (kJ/mol) |
|---|---|
| C#CC1=C(C)C(C)CC=C1C | 125 ± 2 |
| C#CC1=C(C)[C@H](C)[C@H](C)C1=C | 215 ± 2 |

* * *

Start: ClPC1=C(Cl)O[C@H]2C[C@@H]12

| product | barrier (kJ/mol) |
|---|---|
| C=C/C=C(/PCl)C(=O)Cl | 174 ± 3 |
| ClPC1=CC=COC1Cl | 183 ± 3 |
| Cl/P=C1/[C@@H](Cl)O[C@H]2C[C@@H]12 | 234 ± 3 |
| O=C(Cl)C(PCl)C1C=C1 | 351 ± 3 |
| C=C1C=C(PCl)C(Cl)O1 | 355 ± 9 |

* * *

Start: CC(C)N(C#N)N(C)SCS

| product | barrier (kJ/mol) |
|---|---|
| C=NSCS.CC(C)N=C=N | 143 ± 3 |
| C=CC.CN(N=C=N)SCS | 229 ± 3 |
| C=S.CC(C)N(C#N)N(C)S | 274 ± 3 |

* * *

Start: C/C=C/C(N)C(=N)CC

| product | barrier (kJ/mol) |
|---|---|
| CC/C=C\N.CCC#N | 196 ± 3 |
| C/C=[C-]/C([NH3+])C(=N)CC | 311 ± 3 |
| CCC1=N[C@H](C)C[C@H]1N | 366 ± 3 |
| CCC1=N[C@H](CC)[C@@H]1N | 380 ± 3 |